Computed reactions and their energies (gas phase, no zero-point energy; relative to separate molecules; products apart, ions in contact; closed-shell steps only)

reaction, reaction energy (eV)
C=C1NNCC1C>>C[C@@H]1CNN2C[C@H]12  0.57 ± 0.02
C=C1NNCC1C>>C=NN/C(C)=C/C  0.25 ± 0.02
C=C1NNCC1C>>C=NN/C(C)=C\C  0.20 ± 0.02
COC(C)(C)OC(=O)F>>C=C(C)OC.O=C(O)F  0.74 ± 0.03
COC(C)(C)OC(=O)F>>CC(C)=O.COC(=O)F  0.25 ± 0.03
COC(C)(C)OC(=O)F>>CC1(C)OCC(=O)O1.F  -0.03 ± 0.03
COC(C)(C)OC(=O)F>>CC1(C)OCC(O)(F)O1  -0.06 ± 0.03
C/C=N/P(C)Br.O/C(Cl)=C(/F)Br>>C/C=[NH+]/P(C)C(F)(Br)C(=O)Cl.[Br-]  -0.18 ± 0.04
C/C=N/P(C)Br.O/C(Cl)=C(/F)Br>>C=CN(P(C)Br)[C@@](O)(Cl)[C@H](F)Br  -0.83 ± 0.04
C/C=N/P(C)Br.O/C(Cl)=C(/F)Br>>C=CN(P(C)Br)[C@@](F)(Br)[C@H](O)Cl  -0.89 ± 0.04
C=CC(C)(C)C#CN>>CC1C(=C=N)C1(C)C  0.00 ± 0.02
C=CC(C)(C)C#CN>>CC1(C)C2=C(N)CC21  1.29 ± 0.02
C=CC(C)(C)C#CN>>C=C/C(C)=C(/C)[C]N  0.47 ± 0.03
C=CC(C)(C)C#CN>>C=CC(C)(C)C=C=N  -0.51 ± 0.02
C=CC(C)(C)C#CN>>C=C.C=C(C)C#CN  1.01 ± 0.02
C=CC(C)(C)C#CN>>C[C@@H]1C[C@]1(C)C#CN  0.14 ± 0.02
C=CC(C)(C)C#CN>>C#CN.C=CC(=C)C  0.94 ± 0.02
CBCC(O)Cl>>C=CO.CBCl  -0.10 ± 0.02
CBCC(O)Cl>>C=CCl.CBO  -0.59 ± 0.02
CBCC(O)Cl>>CBCC=O.Cl  0.45 ± 0.02
CBCC(O)Cl>>CB/C=C/O.Cl  0.45 ± 0.02
CBCC(O)Cl>>C.ClC1CBO1  -0.28 ± 0.02
CBCC(O)Cl>>CB/C=C/Cl.O  0.53 ± 0.02
C=C(CF)C(=C)C(C)Cl>>CC(Cl)C1=C(CF)CC1  0.25 ± 0.03
C=C(CF)C(=C)C(C)Cl>>C=CC(=C)C(=C)CF.Cl  0.78 ± 0.03
C=C(CF)C(=C)C(C)Cl>>C=C=C(C)CF.C=CCl  1.68 ± 0.03
CC/C(C#CC(F)N=O)=C\N>>CC/C(=C\N)c1cc(F)no1  -2.75 ± 0.03
CC/C(C#CC(F)N=O)=C\N>>CCC1=C=C2[C@@H](F)N2O[C@@H]1N  1.57 ± 0.03
CC/C(C#CC(F)N=O)=C\N>>C.C=C(C#CC(F)N=O)C=N  0.98 ± 0.03
CC/C(C#CC(F)N=O)=C\N>>NCC1(C#CC(F)N=O)CC1  0.67 ± 0.03
CC1=NCNOC(=N)O1>>C/C(=N/C=N)OC(N)=O  -2.46 ± 0.03
CC1=NCNOC(=N)O1>>CC(=O)/N=C\NOC=N  -0.24 ± 0.03
CC1=NCNOC(=N)O1>>C/C(O)=N/CNOC#N  0.44 ± 0.03